Calculated reactions, lowest barriers found (gas phase, electronic energies; reactants and products apart; ±0.8 kcal/mol)

C/C(O)=C(\C)F.S=C1NCCS1
→ C/C(O)=C(\C)F.SC1=NCCS1: Ea = 13.0 kcal/mol, reaction energy 9.3 kcal/mol
→ C=C(O)[C@@](C)(F)[C@]1(S)NCCS1: Ea = 32.7 kcal/mol, reaction energy -2.7 kcal/mol  (addition)
→ C/C(F)=C(\C)OC1(S)NCCS1: Ea = 42.0 kcal/mol, reaction energy 10.6 kcal/mol  (addition)
→ C/C(F)=C(\C)OC(=S)NCCS: Ea = 60.8 kcal/mol, reaction energy -0.6 kcal/mol